COC(=O)OCC(F)(F)F with 5 partners: lowest computed barriers found (gas phase, electronic energies; reactants and products apart; ±0.9 kcal/mol)

| partner | products | barrier (kcal/mol) | reaction energy (kcal/mol) |
|---|---|---|---|
| formic acid | COC(O)(OC=O)OCC(F)(F)F | 18.4 | +8.0 |
| diazomethane | COC1(OCC(F)(F)F)N=NCO1 | 39.0 | -2.3 |
| silane | COC(O[SiH3])OCC(F)(F)F | 41.6 | -20.8 |
| water | COC(O)(O)OCC(F)(F)F | 45.0 | +4.5 |
| ethanol | CCOC(=O)OCC(F)(F)F.CO | 47.9 | -0.1 |